Computed reactions, easiest found (gas phase, electronic energies; products apart; from a machine-learned potential)

# C=C(BC)C(F)C(C)(O)O
- C=C=CC(C)(O)O.CBF: barrier 1.13 ± 0.03 eV   reaction energy -0.26 ± 0.03 eV
- C=C(BC)C(F)C(C)=O.O: barrier 1.96 ± 0.03 eV   reaction energy 0.38 ± 0.03 eV
- CB/C(C)=C\F.CC(=O)O: barrier 2.09 ± 0.03 eV   reaction energy -0.14 ± 0.03 eV
- CB1C[C@@H]1[C@@H](F)C(C)(O)O: barrier 2.65 ± 0.03 eV   reaction energy 0.47 ± 0.03 eV
- C=C(O)O.CB/C(C)=C\F: barrier 2.72 ± 0.03 eV   reaction energy 1.03 ± 0.03 eV
- C=C(O)C(F)C(=C)BC.O: barrier 3.09 ± 0.03 eV   reaction energy 0.83 ± 0.03 eV

# C[C@@H]1CO[C@@](S)(Cl)O1
- CC1COC(=S)O1.Cl: barrier 0.78 ± 0.03 eV   reaction energy -0.08 ± 0.02 eV
- CC(CO)OC(=S)Cl: barrier 1.77 ± 0.02 eV   reaction energy 0.13 ± 0.02 eV
- CC(O)COC(=S)Cl: barrier 1.80 ± 0.02 eV   reaction energy 0.11 ± 0.02 eV
- CC(CCl)OC(=O)S: barrier 2.24 ± 0.02 eV   reaction energy -0.87 ± 0.02 eV
- CC(Cl)COC(=O)S: barrier 2.24 ± 0.03 eV   reaction energy -0.82 ± 0.02 eV
- C=CCOC(O)(S)Cl: barrier 2.89 ± 0.02 eV   reaction energy 0.61 ± 0.02 eV
- CC(S)COC(=O)Cl: barrier 3.25 ± 0.09 eV   reaction energy -0.68 ± 0.02 eV